Isomers by computed energy, kcal/mol (electronic energies, gas phase; best shapes found; ±0.6 kcal/mol)

isomer,energy
BNCCC=C,0
[BH3-][N+]1=CCCC1,11
[BH3-]/[NH+]=C/CC=C,29

isomer,energy
CNC(C)C(=O)C(C)=S,0
C=C(S)C(=O)C(C)NC,1
C=NC(C)/C(O)=C(/C)S,4

isomer,energy
O=CCNCCl,0
N=CCOCCl,10
ClCOC1CN1,22
[CH2-]/[NH+]=C/OCCl,54

isomer,energy
C=CCC/C=C(/CS)C(=O)F,0
C[C@@]12CCC=C(CS)[C@]1(F)O2,5
C=C1CCCC(CS)=C(F)O1,11
C=C=CCCC(CS)C(=O)F,11
C=C=CCC/C(CS)=C(\O)F,33